Loss of acetaldehyde: 12 computed examples (electronic energies, gas phase; closed-shell steps only; machine-learned potential)

barrier in kcal/mol
CCOCN=S | C=NS.CC=O | 29.9 ± 2.0
CN=C=C(C#N)C(C)O | CC=O.CNC#CC#N | 46.0 ± 0.6
C#CC=C=C(N)C(C)O | C#CCC#CN.CC=O | 49.4 ± 0.6
CN=C=C(C#N)C(C)O | CC=O.CN=C=C=C=N | 53.1 ± 0.6
C#CC=C=C(N)C(C)O | C=C=CC#CN.CC=O | 59.9 ± 0.6
CN=C=C(C#N)C(C)O | CC=O.CN=C=CC#N | 65.2 ± 0.6
C#CCOC(C)C(=O)O | C=C=CC(=O)O.CC=O | 65.2 ± 2.0
CCC(CF)CC(C)=O | C=C(CC)CF.CC=O | 76.8 ± 0.6
CS/C=C(\F)C(C)O | CC=O.CS/C=C\F | 79.6 ± 0.6
C=C([C@H](C)O)[C@@](C)(OC)ON | C=CC(C)(OC)ON.CC=O | 89.0 ± 0.8
CCN[C@](C)(CC)[C@H](C)O | CC=O.CCNC(C)CC | 91.1 ± 0.7
C[C@@H](O)CC[C@H](C)O | CC=O.CCC(C)O | 91.9 ± 0.3